Calculated barriers (electronic energies, gas phase; closed-shell steps only; machine-learned potential, ±0.7 kcal/mol)

From COCCC(=O)/N=C/CC#N
1. COC/C=C(O)/N=C/CC#N; activation energy 72 kcal/mol  ([1,3] hydrogen shift)
2. COCCC=O.N#CCC#N; activation energy 81 kcal/mol

From CC(=O)CC(=O)/N=C/Cl
1. C=C(C)OC(Cl)N=C=O; activation energy 32 kcal/mol  ([3,3] sigmatropic shift)

From C=NC(=O)CN(C)C
1. C=[N+](C)C/C([O-])=N/C; activation energy 54 kcal/mol  ([1,6] hydrogen shift)
2. C=[NH+]/C([O-])=C/N(C)C; activation energy 56 kcal/mol  ([1,3] hydrogen shift)
3. C=NC.C=NC(=C)O; activation energy 60 kcal/mol
4. C=N/C(O)=C\N(C)C; activation energy 65 kcal/mol  ([1,3] hydrogen shift)
5. C#N.CN(C)CC=O; activation energy 76 kcal/mol  (loss of hydrogen cyanide)

From O=C/C=N\C(=O)CB(O)O
1. O=C1CN=C(CB(O)O)O1; activation energy 35 kcal/mol
2. C=C1N=CC(OB(O)O)O1; activation energy 36 kcal/mol
3. O=C=C/N=C(\O)CB(O)O; activation energy 40 kcal/mol  ([1,5] hydrogen shift)
4. O=C/C=N\C1(O)CB(O)O1; activation energy 57 kcal/mol
5. O=C/C=N\C(O)=C\B(O)O; activation energy 62 kcal/mol  ([1,3] hydrogen shift)
6. O=C(CB(O)O)N=C=CO; activation energy 71 kcal/mol  ([1,3] hydrogen shift)